Addition: 6 computed examples (gas phase, no zero-point energy; relative to separate molecules; closed-shell steps only; ±0.9 kcal/mol)

(barrier, reaction energy; kcal/mol)
- CO[C@H]1N[C@H]1C.NC1=CCN[C]1 → CO[C@H]1N[C@]1(C)[C@H]1NCC=C1N: 60, -47
- C=NN(C)CN.S=c1[nH][nH]scno1 → CN(CN)NCSc1n[nH]scno1: 16, -8
- C=CC(=O)F.NCCCON → NCCC(C/C=C(\O)F)ON: 67, -8
- CNc1n[nH]c(=O)o1.N=CCC1C=C1 → CN(c1n[nH]c(=O)o1)[C@H]1C[C@@H]1CC=N: 70, -46
- C=C1C(=N)C1S.CC(C)(F)P12=CC1O2 → CC(C)(F)P12=C(CC3=C(N)C3S)C1O2: 39, -31
- N#C[C@H]1C[C@H]1F.NC1CCC1 → N=C(NC1CCC1)[C@H]1C[C@H]1F: 49, -14